Calculated reactions (gas phase, no zero-point energy; products apart)

CC/C=C/[CH:1]([OH:2])[F:3] → CC/C=C/[CH:1]=[O:2].[FH:3] (loss of hydrogen fluoride): broken C1–F3, O2–H4; formed F3–H4; ΔE = 6.3 ± 0.5 kcal/mol   activation energy 40.5 ± 0.5 kcal/mol

CC/C=[CH:1]/[CH:2](O)[F:3] → CCC=[C:1]=[CH:2]O.[FH:3] (loss of hydrogen fluoride): broken C1–H4, C2–F3; formed F3–H4; ΔE = 31.9 ± 0.5 kcal/mol   activation energy 66.8 ± 0.5 kcal/mol

CC/[CH:1]=[CH:2]/C(F)[OH:3] → CC[CH2:1][C@@H:2]1[C@H](F)[O:3]1 (rearrangement): broken O3–H4; formed C1–H4, C2–O3; ΔE = 14.3 ± 0.5 kcal/mol   activation energy 70.5 ± 0.5 kcal/mol

CC/[CH:1]=[CH:2]/[CH:3]([OH:4])[F:5] → CC[CH2:1][CH:2]([CH:3]=[O:4])[F:5] (rearrangement): broken C3–F5, O4–H6; formed C1–H6, C2–F5; ΔE = -1.5 ± 0.5 kcal/mol   activation energy 76.9 ± 0.5 kcal/mol

CC/C=[CH:1]/[CH:2](F)[OH:3] → CCC=[CH2:1].F[CH:2]=[O:3] (fragmentation): broken C1–C2, O3–H4; formed C1–H4; ΔE = 9.2 ± 0.5 kcal/mol   activation energy 80.6 ± 0.5 kcal/mol

C[CH2:1]/C=C/[CH:2](F)[OH:3] → C/[CH:1]=C\C=[CH:2]\F.[OH2:3] (loss of water): broken C1–H4, C2–O3; formed O3–H4; ΔE = 17.8 ± 0.5 kcal/mol   activation energy 88.6 ± 0.5 kcal/mol

C/[CH:1]=C(\N=C=O)[NH:2][Br:3] → C[CH:1](C(N=C=O)=[NH:2])[Br:3] ([1,3] shift of a group): broken N2–Br3; formed C1–Br3; ΔE = -28.1 ± 0.6 kcal/mol   activation energy 29.8 ± 2.1 kcal/mol

O=[C:2]=N/C(=C\[CH3:1])NBr → O=[CH:2]/N=C(\C=[CH2:1])NBr ([1,5] hydrogen shift): broken C1–H3; formed C2–H3; ΔE = 14.1 ± 0.6 kcal/mol   activation energy 45.8 ± 0.6 kcal/mol

C/[CH:1]=C(\N=C=O)[NH:2]Br → C[CH2:1]/C(N=C=O)=[N:2]/Br ([1,3] hydrogen shift): broken N2–H3; formed C1–H3; ΔE = -10.9 ± 0.6 kcal/mol   activation energy 49.3 ± 0.6 kcal/mol

C/C=[C:1](\[N:2]=C=[O:3])[NH:4]Br → C(#[N:2])[OH:3].CC=[C:1]=[N:4]Br (fragmentation): broken C1–N2, N4–H5; formed O3–H5; ΔE = 46.9 ± 0.6 kcal/mol   activation energy 54.5 ± 0.6 kcal/mol

O=[C:3]=N/C(NBr)=[CH:2]\[CH3:1] → O=[C:3]1N=C(NBr)[CH2:2][CH2:1]1 (rearrangement): broken C1–H4; formed C1–C3, C2–H4; ΔE = -12.7 ± 0.6 kcal/mol   activation energy 82.1 ± 0.6 kcal/mol